Calculated reactions, lowest barriers found (electronic energies, gas phase; reactants and products apart; closed-shell steps only)

O=C[C@H]1C[C@@]12CCC=N2
* C1=COC2(C1)CCC=N2, ΔE -35 ± 3 kJ/mol, barrier 163 ± 9 kJ/mol  ([1,3] shift of a group)
* O/C=C/CC1=CCC=N1, ΔE 6 ± 3 kJ/mol, barrier 235 ± 3 kJ/mol
* CC(C=O)C1=NC=CC1, ΔE -34 ± 3 kJ/mol, barrier 261 ± 3 kJ/mol
* O=CCCC1=CCC=N1, ΔE -30 ± 3 kJ/mol, barrier 266 ± 9 kJ/mol
* CC1(C=C=O)CCC=N1, ΔE -20 ± 3 kJ/mol, barrier 271 ± 9 kJ/mol
* O=C=CCC1=NCCC1, ΔE -19 ± 3 kJ/mol, barrier 285 ± 3 kJ/mol
* O/C=C1/CC12CCC=N2, ΔE 92 ± 3 kJ/mol, barrier 314 ± 3 kJ/mol  ([1,3] hydrogen shift)


CSC1(S)C=C1.N=C1OCNO1
* CSC1(SC2(N)OCNO2)C=C1, ΔE -60 ± 4 kJ/mol, barrier 86 ± 4 kJ/mol  (addition)


O=[N+]([O-])C1C=CCC1
* O=NOC1C=CCC1, ΔE 12 ± 2 kJ/mol, barrier 168 ± 2 kJ/mol  ([2,3] sigmatropic shift)
* C1=CCC=C1.O=NO, ΔE 67 ± 2 kJ/mol, barrier 184 ± 2 kJ/mol
* [O-]/[N+](O)=C1/C=CCC1, ΔE 31 ± 2 kJ/mol, barrier 276 ± 2 kJ/mol  ([1,3] hydrogen shift)


C=C(C#C[SiH3])/N=C\Cl
* [SiH3]C#CC1=NC(Cl)C1, ΔE 21 ± 2 kJ/mol, barrier 203 ± 3 kJ/mol  (ring closure (ring of 4))
* C=NC(=C)C#C[SiH2]Cl, ΔE -148 ± 2 kJ/mol, barrier 241 ± 2 kJ/mol
* CC(=C=C=[SiH2])/N=C\Cl, ΔE 89 ± 2 kJ/mol, barrier 242 ± 2 kJ/mol  ([1,5] hydrogen shift)


N#CCC1=CCCC1CCl
* C=C1CCC=C1CC#N.Cl, ΔE 51 ± 3 kJ/mol, barrier 241 ± 3 kJ/mol  (loss of hydrogen chloride)
* ClC[C@H]1CC[C@H]2N=CC=C12, ΔE 27 ± 3 kJ/mol, barrier 323 ± 9 kJ/mol
* ClC[C@H]1CC[C@@H]2N=CC=C12, ΔE 29 ± 3 kJ/mol, barrier 324 ± 9 kJ/mol
* C#N.C=C1C=CCC1CCl, ΔE 106 ± 3 kJ/mol, barrier 354 ± 3 kJ/mol  (loss of hydrogen cyanide)


OB(O)C1CCC=C1C1CC1
* C=CCC1=CCCC1B(O)O, ΔE -23 ± 3 kJ/mol, barrier 268 ± 9 kJ/mol
* C=C/C=C1\CCCC1B(O)O, ΔE -46 ± 3 kJ/mol, barrier 273 ± 3 kJ/mol
* OB1O[C@H]2CC[C@@H]1[C@@H]2C1CC1, ΔE 3 ± 3 kJ/mol, barrier 335 ± 3 kJ/mol
* CC/C=C1\C=CCC1B(O)O, ΔE -55 ± 3 kJ/mol, barrier 346 ± 9 kJ/mol


C[C@H]1O[C@@]2(CO2)CS1
* C[C@H]1O[C@H](C=O)CS1, ΔE -62 ± 2 kJ/mol, barrier 193 ± 2 kJ/mol
* CC1OC(CO)=CS1, ΔE -39 ± 2 kJ/mol, barrier 230 ± 2 kJ/mol
* [CH2-]/[O+]=C1\CSC(C)O1, ΔE 208 ± 2 kJ/mol, barrier 276 ± 2 kJ/mol  (ring opening)
* C=C1OCSC(C)O1, ΔE -6 ± 2 kJ/mol, barrier 343 ± 9 kJ/mol


FC(F)(F)OC1C=CCC1
* C1=CCC=C1.OC(F)(F)F, ΔE 49 ± 3 kJ/mol, barrier 200 ± 3 kJ/mol
* C=CCC(=C)OC(F)(F)F, ΔE 78 ± 3 kJ/mol, barrier 377 ± 3 kJ/mol